[1,2] shift of a group, calculated (electronic energies, gas phase; closed-shell steps only)

barrier in kcal/mol
Cn1[c-][n+](C)cc1Br>>Cc1nc(Br)cn1C  58 ± 1
CC1(C(=O)O)CSS1>>CC1(C(=O)O)CS1=S  34 ± 2
C=NN(C=O)CCC>>C=[N+](CCC)/N=C\[O-]  87 ± 1
Cn1[c-][n+](C)cc1Br>>C/N=C1\C(Br)=CN1C  78 ± 1
CC12BCCC1=CN2>>CC1=C2C=[NH+][BH-]1CC2  41 ± 2
Cn1[c-][n+](C)cc1Br>>Cc1ncc(Br)n1C  58 ± 1
Cn1[c-][n+](C)cc1Br>>C/N=C1\C=C(Br)N1C  83 ± 1
CC1NCN(P)O1>>CC1NCN=[PH2]O1  41 ± 2
CCC1CCCN(C)S1>>CCC1CCC[N+]1(C)[S-]  58 ± 2
C=CCON=S>>C=CCOS#N  38 ± 2
N#CCC1CC1=C1C=CC(=[N+]([O-])[O-])C=C1>>N#CCC1C[C-]1c1ccc(ON=O)cc1  79 ± 2
C[C@]12COS[C@H](C1)O2>>CC12C[CH-][S+](OC1)O2  44 ± 1